Isomers by computed energy, eV (electronic energies, gas phase; best shapes found; machine-learned potential, ±0.03 eV)

isomer,energy
SN1CCOC1CCl,0.00
C=CN(S)C(O)CCl,0.20
OCCN(S)/C=C/Cl,0.57

isomer,energy
CB[C@H]1C[C@@H]2O[C@@H](C)[C@H]1[C@H]2O,0.00
CB[C@H]1CCO[C@@H](C)[C@H]1C=O,0.13
CB[C@H]1C=CO[C@@H](C)[C@H]1CO,0.40
CB[C@@H](C)[C@@H]1C(O)=CO[C@H]1C,0.47
C=CO[C@H]1C[C@H](BC)C[C@H]1O,0.67

isomer,energy
c1cc(-c2cn[nH]n2)ccn1,0.00
c1cc(-c2cnn[nH]2)ccn1,0.23
C1=NN=NC1c1ccncc1,1.43

isomer,energy
CNC(=O)/C=C(\C)Br,0.00
C=C(Br)/C=C(\O)NC,0.92
C[C@H](Br)[C@H]1C(=O)N1C,1.44
CNC(O)=C=C(C)Br,1.60